Calculated barriers (gas phase, no zero-point energy; relative to separate molecules; machine-learned potential, ±0.8 kcal/mol)

Start: C#CC/C([O-])=C/c1ccc(Cl)cc1
→ Clc1ccc(/C=C2/C[C-]=CO2)cc1: activation energy 25.3 kcal/mol  (ring closure (ring of 5))
→ [CH-]=C=C/C(O)=C/c1ccc(Cl)cc1: activation energy 44.7 kcal/mol  ([1,3] hydrogen shift)

* * *

Start: C=C1NC2CN12.NBCN=O
→ C=C1[NH+]=CCN1[BH-](N)CN=O: activation energy 15.1 kcal/mol
→ C[C@]1(O/N=C\BN)N[C@@H]2CN21: activation energy 30.6 kcal/mol  (addition)
→ N[BH-](CN=O)[N+]12CC1N1CC12: activation energy 76.1 kcal/mol